Isomers by computed energy, kcal/mol (gas phase, electronic energies; best shapes found; machine-learned potential, ±0.6 kcal/mol)

isomer,energy
NCc1nccc(Br)n1,0.0
N/C=C1\N=CCC(Br)=N1,15.1
BrC1=NC2(CN2)NC=C1,34.8
BrC1=NC2(CN2)N=CC1,37.1
[NH2+]=CC1N=C(Br)C=C[N-]1,50.6

isomer,energy
C=C1OC=C2CCNN12,0.0
C=NN1C(=C)COC1=C,5.5
C#CCOC(=C)/N=N/C,40.4